Calculated barriers for different R in [R]C#N with ethanol (addition) (gas phase, no zero-point energy; relative to separate molecules; closed-shell steps only; lowest routes found; ±0.6 kcal/mol)

R = dimethylphosphino: CCO.CP(C)C#N → CC(O)C(=N)P(C)C

| R | barrier relative to R = H (kcal/mol) | reaction energy (kcal/mol) |
|---|---|---|
| acetamido | -5.2 | -24.1 |
| cyanomethyl | -3.2 | -16.2 |
| H | 0.0 | -13.5 |
| dimethylphosphino | 1.4 | -6.3 |
| isopropyl | 1.6 | -9.9 |
(R = H: 93.1 kcal/mol)